Computed reactant, transition state and product (electronic energies, gas phase; ±0.5 kcal/mol)

OC1=NN1 → N=C=NO

Reactant (Å):
O -0.783 -0.779 0.720
C -0.009 0.118 0.145
N 0.017 1.303 -0.239
N 1.301 0.080 -0.252
H -1.626 -0.364 0.939
H 1.333 -0.219 -1.228

Transition state (Å), 36.6 kcal/mol above it:
O -1.037 -0.561 0.500
C 0.021 0.070 -0.175
N -0.678 1.007 -0.724
N 1.221 -0.334 -0.102
H -1.143 -0.132 1.361
H 1.851 0.088 -0.776

Product (Å), at -5.2 kcal/mol:
O -1.397 -0.342 0.748
C 0.492 0.106 -0.348
N -0.590 0.571 0.024
N 1.518 -0.249 -0.914
H -2.162 0.202 0.951
H 2.373 -0.150 -0.377

Bond lengths, start to saddle to product (Å; atoms in order): O1–C2 1.32, 1.40, 2.23; N3–N4 1.77, 2.41, 2.45; O1–N3 2.43, 2.02, 1.42


CNC1=C=NCCO1 → C=C.CNC(=O)C#N (retro-[4+2] cycloaddition)

Reactant (Å):
C 2.457 -0.305 1.003
N 1.277 -0.989 0.529
C 0.126 -0.332 0.357
C -0.149 1.000 0.751
N -1.059 1.693 0.173
C -1.510 1.013 -1.059
C -1.969 -0.373 -0.638
O -0.926 -1.110 0.055
H 3.042 0.112 0.185
H 2.132 0.513 1.649
H 3.076 -0.999 1.566
H 1.252 -1.989 0.459
H -2.348 1.543 -1.511
H -0.697 0.943 -1.785
H -2.815 -0.301 0.045
H -2.235 -0.983 -1.497

Transition state (Å), 19.6 kcal/mol above it:
C 2.462 -0.346 0.948
N 1.234 -1.071 0.710
C 0.042 -0.456 0.629
C -0.089 0.954 0.829
N -0.872 1.721 0.254
C -1.640 1.091 -1.098
C -1.988 -0.300 -0.943
O -1.021 -1.109 0.410
H 2.953 -0.058 0.019
H 2.221 0.559 1.506
H 3.139 -0.962 1.533
H 1.227 -2.075 0.705
H -2.501 1.745 -1.129
H -0.950 1.298 -1.907
H -2.959 -0.533 -0.537
H -1.604 -1.020 -1.649

Product (Å), at -44.4 kcal/mol:
C 1.767 -0.198 0.562
N 0.752 -1.097 1.077
C -0.463 -0.759 1.546
C -0.681 0.695 1.709
N -0.894 1.823 1.848
C -0.823 1.032 -1.792
C -1.314 -0.204 -1.720
O -1.343 -1.538 1.848
H 1.803 -0.235 -0.526
H 1.538 0.820 0.864
H 2.737 -0.469 0.971
H 0.866 -2.088 0.942
H -1.120 1.799 -1.092
H -0.114 1.311 -2.560
H -2.034 -0.486 -0.964
H -1.022 -0.968 -2.428

Bond lengths, start to saddle to product (Å; atoms in order): N5–C6 1.48, 1.68, 3.73; C7–O8 1.45, 1.85, 3.81


C=CC(COC)OC(C)=O → COC/C=C/COC(C)=O ([3,3] sigmatropic shift)

Reactant (Å):
C 2.348 0.841 1.799
C 1.283 1.146 1.063
C 0.596 0.155 0.176
O -0.741 -0.080 0.664
C -0.866 -1.054 1.588
O 0.054 -1.711 2.000
C -2.296 -1.200 2.012
C 0.446 0.670 -1.234
O -0.047 -0.366 -2.044
C -0.281 0.075 -3.362
H 2.756 -0.160 1.797
H 2.824 1.577 2.431
H 0.858 2.143 1.092
H 1.136 -0.790 0.172
H -2.904 -1.471 1.152
H -2.369 -1.963 2.777
H -2.665 -0.249 2.392
H 1.426 1.010 -1.590
H -0.238 1.527 -1.242
H 0.640 0.442 -3.826
H -0.650 -0.776 -3.926
H -1.027 0.874 -3.383

Transition state (Å), 45.1 kcal/mol above it:
C 1.847 0.059 1.979
C 1.491 0.811 0.873
C 1.057 0.044 -0.202
O -0.604 -0.745 0.479
C -0.738 -0.726 1.738
O 0.207 -0.783 2.583
C -2.135 -0.607 2.289
C 0.479 0.643 -1.437
O 0.217 -0.372 -2.367
C -0.357 0.145 -3.544
H 2.301 -0.909 1.829
H 2.035 0.524 2.935
H 1.144 1.828 0.989
H 1.484 -0.941 -0.333
H -2.868 -0.811 1.515
H -2.258 -1.293 3.123
H -2.278 0.406 2.666
H 1.213 1.355 -1.842
H -0.430 1.200 -1.190
H 0.320 0.848 -4.039
H -0.547 -0.694 -4.205
H -1.300 0.656 -3.330

Product (Å), at +1.4 kcal/mol:
C 1.042 -0.110 1.975
C 0.844 0.731 0.757
C 1.120 0.302 -0.472
O -0.418 -2.201 1.256
C -0.870 -1.481 2.107
O -0.226 -0.402 2.598
C -2.195 -1.667 2.786
C 0.960 1.142 -1.694
O 0.114 0.464 -2.598
C 0.001 1.161 -3.817
H 1.546 -1.040 1.728
H 1.601 0.422 2.740
H 0.449 1.729 0.911
H 1.476 -0.710 -0.625
H -2.795 -2.366 2.215
H -2.028 -2.066 3.785
H -2.706 -0.712 2.887
H 1.937 1.313 -2.165
H 0.540 2.122 -1.434
H 0.976 1.265 -4.304
H -0.660 0.585 -4.457
H -0.424 2.158 -3.666

Bond lengths, start to saddle to product (Å; atoms in order): C3–O4 1.44, 1.96, 3.41; C1–O6 3.44, 1.94, 1.44